Computed reactions and their energies (gas phase, no zero-point energy; reactants and products apart; ±0.6 kcal/mol)

reactant: CC(S)(S)CNOC#N
product: CC(S)(S)C=N.N=C=O
reaction energy: -49.2 kcal/mol

reactant: C/C=C/c1ccccc1.c1ccoc1
product: C/C=C/C1=C[C@H]2C=C[C@@H]1[C@H]1C=CO[C@@H]21
reaction energy: 12.6 kcal/mol

reactant: C/C=C/c1ccccc1.c1ccoc1
product: CC(/C=C1/C=CC=CC1)c1ccoc1
reaction energy: 8.5 kcal/mol

reactant: C/C=C/c1ccccc1.c1ccoc1
product: CC/C=C1/C=CC=CC1c1ccco1
reaction energy: 6.4 kcal/mol

reactant: C/C=C/c1ccccc1.c1ccoc1
product: C/C=C/C1(c2ccco2)C=CCC=C1
reaction energy: 13.1 kcal/mol

reactant: CCC(=O)B(C)C(C)=O
product: CC[B-](C)(C#[O+])C(C)=O
reaction energy: -7.3 kcal/mol

reactant: CCC(=O)B(C)C(C)=O
product: CCC(=O)C1(C)OB1C
reaction energy: -19.6 kcal/mol